Substituent effects on [R]C=C with boron trifluoride, computed (gas phase, no zero-point energy; reactants and products apart; closed-shell steps only; lowest routes found; machine-learned potential, ±0.6 kcal/mol)

R = methylthio: C=CSC.FB(F)F → C/[S+]=C/C=[B-](F)F.F

| R | barrier (kcal/mol) | reaction energy (kcal/mol) |
|---|---|---|
| amino | 39.0 | 20.8 |
| methylthio | 50.5 | 25.9 |
| isopropyl | 49.9 | 25.7 |
| ethynyl | 53.3 | 27.1 |
| trifluoromethyl | 57.7 | 30.7 |
| fluoro | 50.5 | 25.4 |